Computed reactions and their energies (gas phase, electronic energies; relative to the pair in contact; products in contact; ±0.8 kcal/mol)

product, reaction energy (kcal/mol)

From CC(C)c1ccccn1.C[O-]
CC(C)c1c[c-]ccn1.CO	+9.3
CC(C)C1=CC=C=C[N-]1.CO	+10.8
CC(C)=C1C=CC=C[N-]1.CO	+1.2